Calculated reaction path (gas phase, electronic energies; ±0.6 kcal/mol)

CC1C/C1=C\C(=N)CCl → C/C=C1\C=C(CCl)NC1 ([1,5] shift of a group)

Reactant (Å):
C 1.61 -1.18 2.21
C 0.84 0.08 1.91
C 1.33 1.03 0.81
C 0.14 0.22 0.64
C -0.85 -0.16 -0.16
C -1.04 0.37 -1.52
N -0.31 1.30 -1.99
C -2.18 -0.32 -2.26
Cl -2.44 0.29 -3.90
H 2.42 -0.98 2.91
H 2.04 -1.58 1.30
H 0.97 -1.94 2.65
H 0.38 0.56 2.76
H 1.21 2.10 0.95
H 2.22 0.75 0.26
H -1.56 -0.91 0.19
H -0.59 1.53 -2.94
H -1.97 -1.38 -2.33
H -3.11 -0.18 -1.71

Transition state (Å), 33.6 kcal/mol above it:
C 1.08 -1.30 2.51
C 0.69 0.03 1.95
C 0.97 1.41 0.30
C 0.22 0.23 0.65
C -0.39 -0.53 -0.31
C -0.69 0.19 -1.50
N -0.09 1.31 -1.76
C -1.83 -0.37 -2.33
Cl -2.02 0.40 -3.92
H 2.06 -1.26 2.98
H 1.08 -2.06 1.74
H 0.37 -1.60 3.29
H 0.78 0.90 2.59
H 0.90 2.32 0.88
H 1.80 1.31 -0.38
H -0.82 -1.50 -0.11
H -0.55 1.83 -2.50
H -1.67 -1.43 -2.50
H -2.77 -0.24 -1.80

Product (Å), at -27.9 kcal/mol:
C 1.35 -1.50 2.23
C 1.20 -0.12 1.68
C 0.27 1.64 0.10
C 0.42 0.23 0.65
C -0.41 -0.61 -0.21
C -0.88 0.14 -1.22
N -0.38 1.44 -1.20
C -1.80 -0.30 -2.30
Cl -1.04 -0.20 -3.92
H 2.39 -1.80 2.24
H 0.80 -2.23 1.63
H 0.98 -1.57 3.25
H 1.76 0.66 2.18
H -0.37 2.23 0.76
H 1.22 2.15 -0.01
H -0.58 -1.67 -0.09
H -1.03 2.16 -1.49
H -2.10 -1.33 -2.14
H -2.69 0.33 -2.35

Changing bonds at start, saddle and product (Å; atoms numbered as listed): C2–C3 1.53, 2.17, 2.54; C3–N7 3.25, 2.32, 1.47


S=C1NOCC(Cl)O1 → SC1=NOCC(Cl)O1 ([1,3] hydrogen shift)

Reactant (Å):
S 1.03 0.97 2.77
C 0.67 0.27 1.34
N 1.47 0.40 0.25
O 1.08 -0.05 -1.01
C -0.32 0.13 -1.13
C -0.97 -0.76 -0.09
Cl -2.70 -0.42 -0.02
O -0.41 -0.53 1.19
H 2.08 1.20 0.21
H -0.60 1.17 -0.96
H -0.60 -0.18 -2.13
H -0.85 -1.81 -0.33

Transition state (Å), 31.4 kcal/mol above it:
S 1.42 0.88 2.58
C 0.62 0.25 1.21
N 1.42 0.43 0.19
O 1.03 0.04 -1.11
C -0.38 0.16 -1.20
C -1.01 -0.72 -0.14
Cl -2.76 -0.58 -0.18
O -0.58 -0.31 1.17
H 2.22 0.99 1.07
H -0.70 1.19 -1.05
H -0.66 -0.19 -2.19
H -0.75 -1.77 -0.27

Product (Å), at 0.8 kcal/mol:
S 1.30 0.85 2.54
C 0.76 0.30 0.96
N 1.50 0.45 -0.07
O 0.95 -0.05 -1.27
C -0.46 0.07 -1.29
C -1.03 -0.73 -0.16
Cl -2.77 -0.51 -0.04
O -0.46 -0.29 1.06
H 2.47 1.29 2.05
H -0.76 1.12 -1.19
H -0.79 -0.32 -2.25
H -0.83 -1.80 -0.27

Bond lengths, start to saddle to product (Å; atoms in order): N3–H9 1.01, 1.31, 2.48; S1–H9 2.77, 1.72, 1.34


CC/C=N\N(C)CC → C=C.CCC/N=N/C (loss of ethylene)

Reactant (Å):
C 0.37 -2.29 2.04
C 0.09 -0.85 1.61
C 1.18 -0.35 0.72
N 1.11 0.10 -0.47
N -0.23 0.15 -1.02
C -0.14 -0.51 -2.31
C -0.54 1.56 -1.22
C -0.79 2.29 0.09
H -0.38 -2.64 2.75
H 1.34 -2.38 2.51
H 0.35 -2.96 1.18
H -0.87 -0.77 1.10
H 0.06 -0.21 2.50
H 2.19 -0.39 1.12
H 0.11 -1.56 -2.16
H 0.62 -0.06 -2.96
H -1.11 -0.45 -2.80
H -1.44 1.60 -1.83
H 0.27 2.05 -1.78
H -1.06 3.33 -0.10
H -1.61 1.82 0.64
H 0.10 2.28 0.72

Transition state (Å), 53.5 kcal/mol above it:
C 0.15 -2.02 1.91
C -0.17 -0.56 1.65
C 0.94 0.11 0.86
N 1.15 -0.14 -0.46
N 0.04 -0.37 -1.09
C 0.30 -0.55 -2.52
C -1.00 1.39 -1.03
C -0.61 2.11 0.10
H -0.64 -2.50 2.49
H 1.09 -2.13 2.46
H 0.25 -2.56 0.97
H -1.11 -0.47 1.10
H -0.29 -0.02 2.60
H 1.87 0.26 1.40
H 0.64 -1.57 -2.68
H 1.07 0.14 -2.89
H -0.63 -0.41 -3.07
H -1.94 0.87 -1.03
H -0.62 1.69 -2.00
H 0.03 2.97 -0.04
H -1.29 2.18 0.94
H 0.37 1.30 0.66

Product (Å), at 18.6 kcal/mol:
C 0.28 -2.11 1.81
C -0.00 -0.62 1.62
C 1.11 0.11 0.89
N 1.28 -0.13 -0.55
N 0.37 -0.81 -1.05
C 0.56 -0.99 -2.49
C -1.52 1.96 -0.98
C -1.40 2.85 -0.00
H -0.53 -2.59 2.36
H 1.20 -2.25 2.39
H 0.39 -2.61 0.86
H -0.94 -0.49 1.07
H -0.13 -0.14 2.59
H 2.08 -0.11 1.34
H 0.58 -2.06 -2.70
H 1.46 -0.51 -2.84
H -0.32 -0.58 -2.99
H -2.22 1.14 -0.92
H -0.91 2.02 -1.88
H -0.70 3.67 -0.06
H -2.01 2.79 0.89
H 0.98 1.19 0.97

Bond lengths, start to saddle to product (Å; atoms in order): N5–C7 1.46, 2.04, 3.36; C8–H22 1.09, 1.39, 3.05; C3–H22 2.84, 1.33, 1.09